Isomers by computed energy, kcal/mol (gas phase, electronic energies; best shapes found; ±0.6 kcal/mol)

CCC#CC/C=N/C < CC/C=C1\CC2CN12 < CCC#CCC1CN1 < [CH2-]/[NH+]=C\CC#CCC
0, 9, 11, 32

CBOC(C)S(C)=O < CBOCCS(C)=O < C[BH2-][O+]1CC1S(C)=O < [CH2-][S+](O)C1C[O+]1[BH2-]C < C[BH2-][O+]1C[C-]1[S+](C)O
0, 3, 69, 100, 112